Calculated reactions, lowest barriers found (electronic energies, gas phase; reactants and products apart; machine-learned potential)

**C=NC(=S)SN.NCCC=S**

| product | barrier (eV) | reaction energy (eV) |
|---|---|---|
| NCCC1SCN=C(SN)S1 | 0.35 ± 0.03 | -1.52 ± 0.03 |
| C=N[C-](SN)[S+]1SC1CCN | 0.82 ± 0.03 | 0.58 ± 0.03 |
| NC/C=C/SCNC(=S)SN | 1.00 ± 0.03 | -1.18 ± 0.03 |

---

**C1OC(P2COO2)O1**

| product | barrier (eV) | reaction energy (eV) |
|---|---|---|
| C=O.O=PC1OCO1 | 0.76 ± 0.09 | -2.09 ± 0.02 |
| C=O.O=CP1COO1 | 1.77 ± 0.02 | -0.05 ± 0.03 |

---

**BrC1=CC12CC2.NC1CP1F**

| product | barrier (eV) | reaction energy (eV) |
|---|---|---|
| FP1C[C@@H]1[NH2+][C@@]1(Br)[CH-]C12CC2 | 0.93 ± 0.03 | 0.79 ± 0.03 |